Loss of acetone, calculated (gas phase, electronic energies; products apart; closed-shell steps only; from a machine-learned potential, ±0.6 kcal/mol)

(barrier, reaction energy; kcal/mol)
- CC(C)(C)OC(=O)C#N → CC(=O)C#N.CC(C)=O: 89.7, 18.2
- CCC(C)(C)C(C)(C)O → CC(C)=O.CCC(C)C: 84.4, 6.4
- CB(O)CC(C)(C)O → CB(C)O.CC(C)=O: 84.7, 12.2
- C=C=C(F)C(=C)OC(=C)C → C#CC(F)=C=C.CC(C)=O: 62.1, 21.1